Addition, calculated (gas phase, no zero-point energy; relative to separate molecules; closed-shell steps only; from a machine-learned potential)

barrier in kcal/mol
BC.C#CCO>>C=C(BC)CO  -2.5 ± 0.4
BrC1=NCNC1.N=CC[SiH2]O>>N=CC[SiH2]OC1(Br)CNCN1  33.3 ± 0.8
O=[O+][O-].OCc1ccc(C(F)(F)F)cc1>>OCc1ccc(C(F)(F)F)c(OOO)c1  35.7 ± 2.3
C=C1CCC1=N.CCCN=C=S>>CC/C=N\C(=S)C1(C)CCC1=N  36.6 ± 0.9
B.OCc1ccc(C(F)(F)F)cc1>>BC1C=C(C(F)(F)F)CC=C1CO  37.5 ± 0.9
OCc1ccncc1.[SiH4]>>OCC1=CC([SiH3])N=CC1  44.1 ± 0.7
C#CCO.c1c[nH]cn1>>C=C(CO)C1C=NC=N1  45.3 ± 0.6
C1=CCC=C1.OCS>>SCOC1C=CCC1  47.0 ± 0.6
C#N.O=C(O)CO>>N=CO/C(O)=C/O  47.5 ± 0.5
C#[N+][O-].OCS>>C=[N+]([O-])OCS  58.1 ± 0.5
C=C/C=C/OC.OCCF>>COC/C=C\CC(O)CF  59.8 ± 2.1
COCCO.c1c[nH]cn1>>COCCOC1CN=CN1  60.2 ± 0.7
C=C/C=C/OC.CSCO>>COC/C=C/COCSC  75.4 ± 0.7
C=CN(C)C.CC(C)CO>>CC(C)[C@@H](O)[C@H](C)N(C)C  78.4 ± 0.7
C=CN(C)C.CC(C)(C)CO>>C[NH+](C)[CH-]CCC(C)(C)CO  81.9 ± 0.8